Computed reactant, transition state and product (gas phase, electronic energies; from a machine-learned potential, ±0.6 kcal/mol)

CO/C(=C/F)C(C)=C=O → COC1=C(C)C(=O)C1F (ring closure (ring of 4))

Reactant (Å):
C 2.0 0.3 -1.2
O 0.7 0.4 -0.9
C 0.3 -0.2 0.2
C 1.1 -0.8 1.1
F 0.6 -1.3 2.3
C -1.2 -0.1 0.5
C -2.0 0.6 -0.6
C -1.8 -0.5 1.6
O -2.4 -0.8 2.5
H 2.2 0.8 -2.2
H 2.4 -0.7 -1.3
H 2.6 0.8 -0.4
H 2.2 -0.9 1.0
H -1.7 1.6 -0.8
H -3.1 0.6 -0.3
H -2.0 0.0 -1.5

Transition state (Å), 27 kcal/mol above it:
C 2.3 0.5 -1.0
O 0.8 0.7 -0.8
C 0.2 -0.0 0.1
C 0.8 -0.8 1.1
F 0.4 -2.1 1.2
C -1.2 0.0 0.2
C -2.3 0.2 -0.7
C -1.2 -0.1 1.6
O -1.6 -0.0 2.7
H 2.5 1.0 -1.9
H 2.5 -0.5 -1.0
H 2.8 1.0 -0.1
H 1.8 -0.7 1.5
H -2.2 1.2 -1.2
H -3.3 0.2 -0.2
H -2.3 -0.5 -1.5

Product (Å), at -10 kcal/mol:
C 2.3 -0.0 -1.1
O 0.9 0.3 -1.2
C 0.2 0.0 -0.1
C 0.6 -0.5 1.2
F 1.1 -1.8 1.2
C -1.2 0.2 0.2
C -2.3 0.7 -0.5
C -0.9 -0.4 1.5
O -1.6 -0.7 2.5
H 2.7 0.3 -2.1
H 2.4 -1.1 -1.0
H 2.7 0.5 -0.3
H 1.2 0.1 1.9
H -2.2 1.7 -0.9
H -3.2 0.7 0.1
H -2.6 0.1 -1.4

Bond lengths, start to saddle to product (Å; atoms in order): C4-C8 2.93, 2.15, 1.55